Computed reactions, easiest found (gas phase, electronic energies; reactants and products apart; from a machine-learned potential)

reaction, barrier, reaction energy (kcal/mol)
C=CC=C.NCC1=CCC1>>NC[C@@]12CC=CC[C@@H]1CC2  23.1 ± 0.7  -45.5 ± 0.7
C=CC=C.NCC1=CCC1>>C=CC(C)NCC1=CCC1  53.2 ± 0.7  -16.1 ± 0.7
C=CC=C.NCC1=CCC1>>C/C=C/CNCC1=CCC1  62.9 ± 0.7  -16.3 ± 0.7
CN.FC1=CCC1>>CNC1(F)CCC1  44.5 ± 0.5  -32.8 ± 0.5
CN.FC1=CCC1>>NCC1(F)CCC1  59.6 ± 2.1  -33.3 ± 0.5
CN.FC1=CCC1>>C[C@@]1(F)CC[C@H]1N  75.8 ± 0.5  -36.9 ± 0.5
CN.FC1=CCC1>>F.NCC1=CCC1  79.1 ± 0.5  -11.9 ± 0.5